Isomers, calculated energies in kcal/mol (electronic energies, gas phase; best shapes found; machine-learned potential, ±0.6 kcal/mol)

C/C=C1\CCC(CCC)=N1 < C/C=C1\CC/C(=C\CC)N1 < CCC1=N[C@@]2(CC1)C[C@@H]2C < CC=C=N/C(=C\C)CCC
0.0, 7.5, 9.3, 30.0

CC1CNC(=O)C1=O < C=NC(=O)/C(O)=C/C < C=N[C@@]1(O)C(=O)[C@@H]1C < C=NC1(O)C(C)=C1O
0.0, 24.9, 63.7, 74.8

COC(CN)=C1CCCC1 < C=CCC(=C)C(CN)OC < C=C(C1CC1)C(CN)OC
0.0, 17.5, 22.2

C=CN(C)C(CN)C(C)=N < C=CN(C)[C@@H]1CN[C@]1(C)N < C=C[NH+](C)C1[CH-]NC1(C)N
0.0, 9.8, 86.8

CCNC(C)OC=O < C[C@@H]1NCC[C@H](O)O1 < C/C=N/CCC(O)O < CC(O)NCCC=O < CC(O)NC/C=C/O
0.0, 1.5, 8.8, 11.1, 19.7

C[C@@]12CCO[C@H]1CCOCO2 < C=CCC1(OCO)CCOC1 < C=COCOC(C)(C)CC=O < C=COCOC(C)(C=O)CC < C=COCOC1(C)CCOC1 < C=COCOC(C)(C=C)CO
0.0, 11.7, 15.0, 18.1, 18.6, 28.4